Lowest calculated barriers found (gas phase, electronic energies; reactants and products apart; closed-shell steps only; from a machine-learned potential)

Start: CC(C)(C)B1OCC(F)O1
→ CC(C)(C)B1OC=CO1.F: barrier 61.0 ± 0.7 kcal/mol   energy change +15.8 ± 0.7 kcal/mol
→ CC(C)(C)BOC(F)C=O: barrier 81.3 ± 0.7 kcal/mol   energy change +53.3 ± 0.7 kcal/mol
→ C.C=C(C)B1OCC(F)O1: barrier 83.3 ± 2.1 kcal/mol   energy change +17.4 ± 0.7 kcal/mol
→ CC(=O)F.CC(C)(C)B=O: barrier 85.3 ± 0.7 kcal/mol   energy change +22.9 ± 0.7 kcal/mol
→ CC(C)(C)B=O.O=CCF: barrier 95.1 ± 0.7 kcal/mol   energy change +48.6 ± 0.7 kcal/mol
→ CC(C)(C)B(O)O/C=C/F: barrier 95.7 ± 0.7 kcal/mol   energy change +17.9 ± 0.7 kcal/mol
→ CC(C)(C)B1O[C-](F)C[OH+]1: barrier 105.8 ± 0.7 kcal/mol   energy change +104.4 ± 0.7 kcal/mol

---

Start: CCC(C)(CN)N(P)OC
→ CCC(C)(CN)N=P.CO: barrier 47.7 ± 0.7 kcal/mol   energy change -16.9 ± 0.7 kcal/mol
→ C=N.CCC(C)N(P)OC: barrier 107.8 ± 0.7 kcal/mol   energy change +22.4 ± 0.7 kcal/mol

---

Start: C=CC#CC1=COO1.O=C1C=C[C]N1
→ C=CC1=C=C2OO[C@@H]2[C@]2(C=C[C]N2)O1: barrier 36.4 ± 1.0 kcal/mol   energy change +5.8 ± 1.0 kcal/mol

---

Start: [OH+]=C1OC1CC(F)(F)F
→ O=C(O)C(F)C[C+](F)F: barrier 19.1 ± 0.6 kcal/mol   energy change -0.1 ± 0.6 kcal/mol
→ [CH2+]C(C(=O)O)C(F)(F)F: barrier 23.2 ± 0.6 kcal/mol   energy change +12.6 ± 0.6 kcal/mol
→ [O+]#CC(O)CC(F)(F)F: barrier 23.2 ± 0.6 kcal/mol   energy change -15.1 ± 0.6 kcal/mol
→ OC1=[O+]C1CC(F)(F)F: barrier 56.9 ± 0.7 kcal/mol   energy change 0.0 ± 0.6 kcal/mol